Reactions found by calculation (gas phase, electronic energies; reactants and products apart; closed-shell steps only)

C[Si]1(N=O)O[CH2:1]1.N#CC(N=[CH2:2])=[S:3]>>C[Si@@]1(N=O)O[C@H:1]1[CH2:2]/N=C(/C#N)[SH:3]
broken C1–H4; formed C1–C2, H4–S3
barrier 100 ± 9 kJ/mol, ΔE -117 ± 9 kJ/mol

N#CC(N=[CH2:2])=[S:3].O=N[Si]1([CH3:1])CO1>>N#C/C(=N/[CH2:2][CH2:1][Si]1(N=O)CO1)[SH:3]
broken C1–H4; formed C1–C2, H4–S3
barrier 148 ± 9 kJ/mol, ΔE -90 ± 9 kJ/mol

C[Si]1(N=O)O[CH2:1]1.N#CC(N=[CH2:2])=[S:3]>>C[Si@@]1(N=O)O[C@H:1]1[S:3]/C(C#N)=N\[CH3:2]
broken C1–H4; formed C1–S3, H4–C2
barrier 162 ± 9 kJ/mol, ΔE -107 ± 9 kJ/mol

* * *

C[C@@H]1[C@H](O)[C@H:2]([OH:3])[CH2:1]1>>C[C@@H]1[C@H](O)[CH:2]=[CH:1]1.[OH2:3]
broken C1–H4, C2–O3; formed O3–H4
barrier 300 ± 1 kJ/mol, ΔE 80 ± 1 kJ/mol

C[C@@H]1[C@H](O)[C@H:2]([OH:3])[CH2:1]1>>CC(C(O)[CH:2]=[O:3])[CH3:1]
broken C1–C2, O3–H4; formed C1–H4
barrier 309 ± 1 kJ/mol, ΔE -58 ± 1 kJ/mol

C[C@H:1]1C[C@@H](O)[C@H:2]1[OH:3]>>C[CH2:1]CC(O)[CH:2]=[O:3]
broken C1–C2, O3–H4; formed C1–H4
barrier 313 ± 1 kJ/mol, ΔE -48 ± 1 kJ/mol

* * *

CC/[CH:4]=N/[S:3][CH2:2]N=[CH2:1]>>CC[CH:4](N=[S:3])[CH2:1]N=[CH2:2]
broken C2–S3; formed C1–C4
barrier 132 ± 2 kJ/mol, ΔE 74 ± 9 kJ/mol

CC/[CH:4]=[N:3]/S[CH2:2]N=[CH2:1]>>CC[CH:4]1[CH2:1]N=[CH:2]S[NH:3]1
broken C2–H5; formed C1–C4, N3–H5
barrier 214 ± 2 kJ/mol, ΔE -76 ± 2 kJ/mol

* * *

CB(C)[C@:1]12C(NO)=N[CH2:3][C@H]1[O:2]2>>CB(C)[C:1]1=C(NO)N=[CH:3]C1[OH:2]
broken C1–O2, C3–H4; formed O2–H4
barrier 282 ± 9 kJ/mol, ΔE -44 ± 3 kJ/mol

C[B:1](C)[C@@:2]12C(NO)=N[CH2:5][C@@H:4]1[O:3]2>>C[B:1](C)[O:3][C:2]1=C(NO)N=[CH:5][CH2:4]1
broken B1–C2, O3–C4, C5–H6; formed B1–O3, C4–H6
barrier 291 ± 3 kJ/mol, ΔE -152 ± 3 kJ/mol

CB(C)[C@:1]12O[C@H]1CN=[C:2]2[NH:3]O>>CB(C)[C@@H:1]1O[C@H]1CN=[C:2]=[N:3]O
broken C1–C2, N3–H4; formed C1–H4
barrier 364 ± 3 kJ/mol, ΔE 114 ± 3 kJ/mol

* * *

C[C:1]1(Br)C=C[O:2]1>>C/[C:1](Br)=C\C=[O:2]
broken C1–O2
barrier 101 ± 2 kJ/mol, ΔE -102 ± 2 kJ/mol

C[C:1]1(Br)C=C[O:2]1>>C/[C:1](Br)=C/C=[O:2]
broken C1–O2
barrier 130 ± 2 kJ/mol, ΔE -105 ± 2 kJ/mol

C[C:1]1([Br:2])C=[CH:3]O1>>C[C:1]1=C[CH:3]([Br:2])O1
broken C1–Br2; formed Br2–C3
barrier 212 ± 9 kJ/mol, ΔE -11 ± 2 kJ/mol

C1=C[C:2]([CH3:1])([Br:3])O1>>C1=C[C:2](=[CH2:1])O1.[BrH:3]
broken C1–H4, C2–Br3; formed Br3–H4
barrier 219 ± 2 kJ/mol, ΔE 94 ± 2 kJ/mol

C[C:1]1(Br)[CH:2]=[CH:3][O:4]1>>C[C:1](Br)=[O:4].[CH:2]#[CH:3]
broken C1–C2, C3–O4
barrier 284 ± 2 kJ/mol, ΔE 26 ± 2 kJ/mol

* * *

CC12C=C([NH2:1])[N:2](COC1)C2>>CC12C=C([NH-:1])[NH+:2](COC1)C2
broken N1–H3; formed N2–H3
barrier 232 ± 3 kJ/mol, ΔE 136 ± 3 kJ/mol

CC12C=C(N)N(C1)[CH2:1][O:2]C2>>CC1(C[O-:2])C=C(N)[N+](=[CH2:1])C1
broken C1–O2
barrier 245 ± 3 kJ/mol, ΔE 211 ± 3 kJ/mol

CC12C[N:2](C(N)=[CH:1]1)[CH2:3][O:4][CH2:5]2>>C[C@]12C[N:2]=C(N)[C@H:1]1[CH2:5]2.[CH2:3]=[O:4]
broken N2–C3, O4–C5; formed C1–C5
barrier 277 ± 3 kJ/mol, ΔE 59 ± 3 kJ/mol

CC12COCN(C1)C([NH2:2])=[CH:1]2>>CC12COCN(C1)C(=[NH:2])[CH2:1]2
broken N2–H3; formed C1–H3
barrier 291 ± 3 kJ/mol, ΔE -20 ± 3 kJ/mol